Calculated start, saddle point and product (electronic energies, gas phase; from a machine-learned potential, ±0.3 kcal/mol)

C=C([O-])C(C)(C)C → CC1(C)CC1(C)[O-]

Reactant (Å):
C 2.09 0.59 -0.66
C 1.33 -0.43 -0.11
O 1.75 -1.57 0.28
C -0.20 -0.16 0.08
C -0.42 1.01 1.05
C -0.86 0.18 -1.26
C -0.88 -1.40 0.65
H 1.65 1.53 -0.96
H 3.15 0.45 -0.79
H -1.49 1.18 1.22
H 0.06 0.79 2.01
H 0.03 1.92 0.66
H -1.94 0.30 -1.14
H -0.67 -0.61 -1.99
H -0.45 1.11 -1.68
H -1.94 -1.20 0.81
H -0.41 -1.68 1.59
H -0.77 -2.24 -0.03

Transition state (Å), 47.2 kcal/mol above it:
C 1.93 0.86 -0.41
C 1.23 -0.41 -0.19
O 1.75 -1.52 -0.05
C -0.27 -0.18 0.11
C -0.33 1.07 1.01
C -0.99 0.13 -1.22
C -0.89 -1.44 0.70
H 1.59 1.40 -1.29
H 3.01 0.77 -0.37
H -1.33 1.53 0.98
H -0.12 0.78 2.05
H 1.10 1.45 0.45
H -2.06 0.24 -1.04
H -0.84 -0.68 -1.95
H -0.62 1.06 -1.65
H -1.95 -1.27 0.90
H -0.39 -1.70 1.64
H -0.79 -2.30 0.03

Product (Å), at 23.4 kcal/mol:
C 1.77 0.91 -0.58
C 1.05 -0.06 0.34
O 1.79 -1.06 0.78
C -0.46 -0.28 0.08
C -0.02 0.57 1.26
C -1.22 0.41 -1.02
C -0.97 -1.66 0.39
H 2.10 0.38 -1.49
H 2.67 1.26 -0.07
H -0.24 1.64 1.20
H -0.09 0.14 2.25
H 1.19 1.78 -0.88
H -2.29 0.49 -0.77
H -1.14 -0.13 -1.97
H -0.86 1.43 -1.19
H -1.95 -1.63 0.87
H -0.25 -2.16 1.03
H -1.06 -2.25 -0.53

Changing bonds at start, saddle and product (Å; atoms numbered as listed): C5–H12 1.09, 1.58, 2.74; C1–H12 2.79, 1.33, 1.09; C2–C5 2.54, 2.46, 1.55